Computed reactant, transition state and product (gas phase, electronic energies; ±2 kJ/mol)

C#CC(C)(Br)N=C=O → Br.C#CC(=C)N=C=O (loss of hydrogen bromide)

Reactant (Å):
C -0.647 -1.996 -1.063
C -0.446 -0.927 -0.548
C -0.168 0.350 0.098
C -0.267 0.268 1.609
Br -1.561 1.626 -0.526
N 1.120 0.863 -0.265
C 1.643 0.954 -1.359
O 2.258 1.102 -2.334
H -0.835 -2.935 -1.524
H -1.253 -0.085 1.897
H 0.490 -0.429 1.965
H -0.085 1.251 2.034

Transition state (Å), 177 kJ/mol above it:
C -1.051 -1.911 -1.113
C -0.434 -1.102 -0.463
C 0.341 -0.228 0.330
C -0.084 0.171 1.637
Br -1.132 2.275 -0.540
N 1.467 0.314 -0.161
C 1.601 0.755 -1.314
O 1.875 1.222 -2.321
H -1.612 -2.601 -1.696
H -0.799 -0.491 2.111
H 0.721 0.528 2.269
H -0.646 1.111 1.242

Product (Å), at 49 kJ/mol:
C -0.977 -1.929 -1.133
C -0.383 -1.198 -0.380
C 0.355 -0.305 0.459
C 0.107 -0.163 1.768
Br -1.457 2.915 -0.256
N 1.370 0.449 -0.145
C 1.698 0.546 -1.311
O 2.116 0.727 -2.379
H -1.509 -2.578 -1.785
H -0.673 -0.744 2.232
H 0.695 0.520 2.361
H -1.094 1.804 0.549

Bond lengths, start to saddle to product (Å; atoms in order): C3-Br5 1.99, 3.03, 3.76; C4-H12 1.09, 1.16, 2.61; Br5-H12 2.98, 2.18, 1.42